[R]C1CO1 with hydrogen cyanide: computed barriers for 5 substituents R (electronic energies, gas phase; relative to separate molecules; closed-shell steps only; lowest routes found; machine-learned potential, ±0.03 eV)

R = acetoxy: C#N.CC(=O)OC1CO1 → CC(=O)OC(C#N)CO

| R | barrier (eV) | reaction energy (eV) |
|---|---|---|
| acetoxy | 2.00 | -1.51 |
| tert-butyl | 2.19 | -1.71 |
| carboxymethyl | 2.44 | -1.80 |
| chloromethyl | 2.44 | -1.75 |
| bromo | 2.54 | -1.69 |